Lowest calculated barriers found (gas phase, no zero-point energy; products apart; closed-shell steps only; machine-learned potential)

{"reactant": "C=C1[C@H](ON)[C@]1(C)F", "reactions_kcal_mol": [{"product": "CC1(F)C=C1C[NH2+][O-]", "barrier": 36.3, "reaction_energy": 17.8, "error": 0.6, "type": "[2,3] sigmatropic shift"}, {"product": "C=C/C(ON)=C(\\C)F", "barrier": 73.3, "reaction_energy": -23.6, "error": 0.6}]}

{"reactant": "CC(C)[C@H](C)N[C@H](N)N(C)S", "reactions_kcal_mol": [{"product": "CC(C)C(C)NC(N)[NH+](C)[S-]", "barrier": 43.9, "reaction_energy": 5.6, "error": 0.8}, {"product": "CC(C)C(C)N.CN(S)C=N", "barrier": 85.3, "reaction_energy": 10.6, "error": 2.1}]}

{"reactant": "C=C1CCOC(=C)C1=O", "reactions_kcal_mol": [{"product": "C=CC(=C)C(=O)C(C)=O", "barrier": 66.1, "reaction_energy": 1.2, "error": 0.4}, {"product": "C=CC(=C)C(=O)C(=C)O", "barrier": 74.8, "reaction_energy": 5.5, "error": 0.4}]}